Loss of hydrogen sulfide: 6 computed examples (electronic energies, gas phase; products apart; closed-shell steps only; from a machine-learned potential, ±0.6 kcal/mol)

(reaction energy; kcal/mol)
C[C@@H](CS)[C@@](C)(N)Cl → C=C(C)C(C)(N)Cl.S: 19
CS[C@@H](C)[C@@](C)(S)CF → C=C(CF)C(C)SC.S: 21
CC#CC(S)C(=O)Cl → C=C=C=CC(=O)Cl.S: 26
C/N=C(/C)C(F)S → C=N/C(C)=C\F.S: 22
CC(=O)N(S)/C(C)=C(\N)Cl → CC(=O)/N=C(/C)C(=N)Cl.S: 7
CS[C@@H](C)[C@@](C)(S)CF → CS/C(C)=C(\C)CF.S: 19